Computed reactions, easiest found (electronic energies, gas phase; ±0.4 kcal/mol)

reaction, barrier, reaction energy (kcal/mol)
C#CN(C)[SiH2]N >> CN=C=C[SiH2]N  40.5  -6.0